Computed reactions, easiest found (gas phase, electronic energies; products apart; closed-shell steps only)

{
  "reactant": "C=C=CN[SiH](C)C",
  "reactions_kcal_mol": [
    {
      "product": "C=C(C=N)[SiH](C)C",
      "barrier": 32,
      "reaction_energy": -6,
      "error": 1,
      "type": "[1,3] shift of a group"
    },
    {
      "product": "C=C[CH-][NH+]=[Si](C)C",
      "barrier": 36,
      "reaction_energy": 19,
      "error": 2,
      "type": "[1,4] hydrogen shift"
    },
    {
      "product": "C=C/C=N/[SiH](C)C",
      "barrier": 53,
      "reaction_energy": -16,
      "error": 1,
      "type": "[1,3] hydrogen shift"
    },
    {
      "product": "C#CC.C[Si](C)=N",
      "barrier": 61,
      "reaction_energy": 35,
      "error": 1
    }
  ]
}

---

{
  "reactant": "C1CS[SiH2]1",
  "reactions_kcal_mol": [
    {
      "product": "C=C.[SiH2]=S",
      "barrier": 36,
      "reaction_energy": 31,
      "error": 1,
      "type": "retro-[2+2] cycloaddition"
    }
  ]
}

---

{
  "reactant": "CCN(C)/N=C(\\N)C=S",
  "reactions_kcal_mol": [
    {
      "product": "C=[N+](CC)N/C(N)=C/[S-]",
      "barrier": 63,
      "reaction_energy": 43,
      "error": 2,
      "type": "[1,3] hydrogen shift"
    }
  ]
}